Isomers by computed energy, kJ/mol (gas phase, electronic energies; best shapes found; ±2 kJ/mol)

C=C1C[C@@H](CCl)[C@H](C)S1 < C[C@]12C[C@@H](CCl)[C@H](C1)S2 < C/C=C(\CCl)CC(C)=S < C=CC(CCl)CC(C)=S < C=CC(CCl)CC(=C)S
0, 27, 68, 79, 101

C#COC(=O)C1NCCCS1 < C#COC(=O)C(S)NCC=C < C#COC(=O)/C=[NH+]/CCC[S-] < C#COC(=O)/C=[NH+]\CCC[S-]
0, 88, 163, 174

C[C@@H]1N[C@H]2CC[C@@H]1P2 < C[C@@H]1N=CCC[C@@H]1P < CC/C=N\C(C)C=P < CC/N=C\CCC=P
0, 26, 111, 121

CN(C)C1CBCN1 < C=[N+]1[BH2-]CC1N(C)C < C[N+](C)=CC[BH-]1CN1
0, 35, 74

CC(=C=O)/C=C\Br < C=C1CC(Br)C1=O < C=CCC(Br)=C=O < C=C1CC(Br)=C1O < C[C@@]12C[C@@]1(Br)C2=O
0, 5, 36, 48, 88

O=C1CNCC1=O < O=C1CN2CC12O < C=[N+]1CC([O-])=C1O < OC1=CN2CC12O
0, 115, 139, 224